Lowest calculated barriers found (electronic energies, gas phase; relative to separate molecules; ±0.09 eV)

{"reactant": "CC(=O)N=S.N=C=C(N)N", "reactions_ev": [{"product": "CC1(N=S)OC(N)(N)C1=N", "reaction_energy": -1.16, "barrier": 0.41, "type": "[2+2] cycloaddition"}]}